Computed barriers and reaction energies (electronic energies, gas phase; products apart)

C=C/[Si-:1]=[O+]/C=C\[OH:2] → C=C[SiH:1]1OC=C[O:2]1 (rearrangement): broken O2–H3; formed Si1–O2, Si1–H3; ΔE = -236 ± 2 kJ/mol; activation energy 127 ± 2 kJ/mol

C=[CH:1][C:2]1(CC)N=C(N)C=[CH:3]1 → C=[CH:1][CH:3]1C=C(N)N=[C:2]1CC ([1,5] shift of a group): broken C1–C2; formed C1–C3; ΔE = 14 ± 3 kJ/mol; activation energy 149 ± 3 kJ/mol

C=C[C:1]1([CH2:2]C)N=C(N)C=[CH:3]1 → C=C[C:1]1=NC(N)=C[CH:3]1[CH2:2]C ([1,5] shift of a group): broken C1–C2; formed C2–C3; ΔE = 4 ± 3 kJ/mol; activation energy 167 ± 3 kJ/mol

C=CC1([CH2:1]C)[CH:2]=CC(N)=[N:3]1 → C=C[C@]12[C@@H:1](C)[C@H:2]1C=C(N)[NH:3]2 (rearrangement): broken C1–H4; formed C1–C2, N3–H4; ΔE = 80 ± 3 kJ/mol; activation energy 312 ± 3 kJ/mol

CC[C:3]1([CH:2]=[CH2:1])C=C[C:4](N)=N1 → CC[C:3]1=N[CH:4](N)C=C1.[CH:1]#[CH:2] (loss of acetylene): broken C1–H5, C2–C3; formed C4–H5; ΔE = 199 ± 3 kJ/mol; activation energy 320 ± 3 kJ/mol

C=CC1(CC)C=[CH:1][C:2]([NH2:3])=N1 → C=CC(C=[CH2:1])(CC)N=[C:2]=[NH:3] (rearrangement): broken C1–C2, N3–H4; formed C1–H4; ΔE = 103 ± 3 kJ/mol; activation energy 410 ± 3 kJ/mol

C/C([O:3][CH2:2]C=[CH2:1])=[CH:4]/S → CC(=[O:3])[CH:4](S)[CH2:1]C=[CH2:2] ([3,3] sigmatropic shift): broken C2–O3; formed C1–C4; ΔE = -90 ± 2 kJ/mol; activation energy 110 ± 2 kJ/mol

C/[C:3](=C/[SH:4])OC[CH:2]=[CH2:1] → C[C:3]1(C=[S:4])OC[CH2:2][CH2:1]1 (rearrangement): broken S4–H5; formed C1–C3, C2–H5; ΔE = -75 ± 2 kJ/mol; activation energy 159 ± 2 kJ/mol

C=C[CH2:1][O:2]/C(C)=C\[SH:3] → C=C[CH2:1][S:3]/C=C(/C)[OH:2] (rearrangement): broken C1–O2, S3–H4; formed C1–S3, O2–H4; ΔE = -64 ± 2 kJ/mol; activation energy 168 ± 9 kJ/mol

C=C[CH2:1][O:2]/C(C)=C\[SH:3] → C=C[CH2:1][SH+:3]/C=C(/C)[O-:2] ([1,4] shift of a group): broken C1–O2; formed C1–S3; ΔE = 62 ± 2 kJ/mol; activation energy 168 ± 9 kJ/mol

C=CC[O:1]/[C:2](=C\S)[CH3:3] → C=CC[OH:1].SC=[C:2]=[CH2:3] (fragmentation): broken O1–C2, C3–H4; formed O1–H4; ΔE = 141 ± 2 kJ/mol; activation energy 338 ± 2 kJ/mol